Isomers by computed energy, kcal/mol (gas phase, electronic energies; best shapes found; from a machine-learned potential)

CC(C)C(F)SC=O  0
CC1(C)OCSC1F  1 ± 1
CC(C)(C=S)OCF  16 ± 1
COC(C)(C)C(F)=S  16 ± 1
C=C(C)C(F)SCO  17 ± 1
C=[O+]C(C)(C)C(F)[S-]  72 ± 2

C=C(CF)/C(Cl)=C/C  0
C/C=C(Cl)\C(C)=C/F  0
C=C/C(Cl)=C(/C)CF  1 ± 1
C=C(C)/C(Cl)=C\CF  2 ± 1
C=C(CF)/C(Cl)=C\C  3 ± 1
CC1(CF)CC=C1Cl  7 ± 1

CC(C)C(=N)C(C)F  0
C/C(F)=C(\N)C(C)C  5 ± 1
CCC/C(N)=C(/C)F  5 ± 1
CC(C)[C@@H]1N[C@]1(C)F  13 ± 1
C/C(F)=C(\[NH3+])[C-](C)C  77 ± 1

C=C=C1BCCN1  0
BC(=C)C1=CCN1  20 ± 1
BC1CNC1=C=C  35 ± 1

CCCC(O)OCCl  0
CCC(CO)OCCl  6 ± 1
COC(CO)CCCl  11 ± 1

F[C@@H](Cl)[C@H]1CC=C(C=C=S)C1  0
F[C@@H](Cl)[C@H]1CCC(=C=C=S)C1  11 ± 1
F[C@@]1(Cl)[C@H]2CC[C@]1(C=C=S)C2  11 ± 1